Calculated barriers (gas phase, electronic energies; relative to separate molecules; closed-shell steps only; from a machine-learned potential)

Start: C=COCN
1. C=N.CC=O; Ea = 39 ± 1 kcal/mol
2. C=CO.C=N; Ea = 52 ± 1 kcal/mol
3. C=C=O.CN; Ea = 64 ± 1 kcal/mol

* * *

Start: C=C(S)C(C)F.C=NCCO
1. C[C@H](F)[C@H](S)CC/N=C/CO; Ea = 31 ± 1 kcal/mol
2. CC(F)C(=S)CN(C)CCO; Ea = 33 ± 1 kcal/mol
3. C[C@H](F)[C@](C)(S)C/N=C/CO; Ea = 35 ± 1 kcal/mol
4. C[C@H](F)[C@@](C)(S)C/N=C/CO; Ea = 35 ± 1 kcal/mol
5. C=NCCOC[C@H](S)[C@@H](C)F; Ea = 56 ± 1 kcal/mol

* * *

Start: CC(C)(C=N)C(=O)F
1. CC1(C)C=NC1=O.F; Ea = 68 ± 1 kcal/mol
2. CC1(C)C=NC1(O)F; Ea = 74 ± 1 kcal/mol
3. C=C(C)C(=O)F.C=N; Ea = 87 ± 2 kcal/mol
4. CC(C)=C=N.O=CF; Ea = 87 ± 1 kcal/mol
5. C#N.CC(C)C(=O)F; Ea = 94 ± 1 kcal/mol
6. C[C@]1(C=N)C[C@@]1(O)F; Ea = 98 ± 1 kcal/mol

* * *

Start: C[Si-](C)(C)(/C=C/C=O)OO
1. C=CC=O.C[Si-]1(C)(C)OO1; Ea = 15 ± 1 kcal/mol
2. C.C[Si-]1(C)(/C=C/C=O)OO1; Ea = 24 ± 1 kcal/mol
3. C[Si](C)(C)/C=C/C([O-])OO; Ea = 25 ± 1 kcal/mol
4. CO[Si-](C)(C)(O)/C=C/C=O; Ea = 27 ± 1 kcal/mol
5. C[Si](C)(C)C=C=C[O-].OO; Ea = 27 ± 1 kcal/mol
6. C[Si-](C)(C)=C=CC=O.OO; Ea = 30 ± 1 kcal/mol

* * *

Start: N#CC/C=C/OCCF
1. C=CF.N#CCCC=O; Ea = 53 ± 1 kcal/mol
2. FCCO/C=C/C1C=N1; Ea = 77 ± 2 kcal/mol
3. FCCOC1C=CC=N1; Ea = 77 ± 2 kcal/mol
4. C#COCCF.C=C=N; Ea = 96 ± 1 kcal/mol

* * *

Start: CC/C=C/OC
1. CCC(C)C=O; Ea = 67 ± 2 kcal/mol
2. C#CCC.CO; Ea = 82 ± 1 kcal/mol
3. CCC1COC1; Ea = 82 ± 1 kcal/mol
4. COCC1CC1; Ea = 84 ± 2 kcal/mol

* * *

Start: CC/C(S)=C\C(C)=O
1. C/C=C(S)\C=C(\C)O; Ea = 31 ± 1 kcal/mol
2. CCC(=S)CC(C)=O; Ea = 52 ± 1 kcal/mol
3. CCC(=S)/C=C(/C)O; Ea = 59 ± 1 kcal/mol
4. CC(=O)[C@H]1[C@H](C)[C@@H]1S; Ea = 65 ± 1 kcal/mol
5. CC1=C[C@H](S)[C@H](C)O1; Ea = 68 ± 1 kcal/mol
6. CCC(S)=C=C(C)O; Ea = 69 ± 1 kcal/mol
7. C=C(S)/C=C(/C)OC; Ea = 78 ± 1 kcal/mol

* * *

Start: C/C=C/OCOC
1. COCC(C)C=O; Ea = 71 ± 2 kcal/mol
2. C/C=C/O.C=[O+][CH2-]; Ea = 80 ± 1 kcal/mol
3. C/C=C/OC.C=O; Ea = 82 ± 1 kcal/mol
4. C#CC.COCO; Ea = 84 ± 1 kcal/mol
5. C.C/C=C/OC=O; Ea = 101 ± 2 kcal/mol